Cycloaddition, calculated barrier (gas phase, electronic energies; relative to separate molecules)

(barrier; kcal/mol)
- C=CC1=C(C)S1.[O-]c1n[s+]oc1O → C[C@@]12SC1=CCN1SO[C@]2(O)C1=O: 4.5 ± 0.9
- C#Cc1ccc(C)cc1.O=[O+][O-] → C#CC1=CC=C(C)[C@@H]2OOO[C@H]12: 13.4 ± 0.5
- C#Cc1ccc(F)cc1.C#[N+][O-] → C#CC1=CC=C(F)[C@@H]2C=[N+]([O-])[C@H]12: 41.6 ± 2.2
- C#Cc1ccccc1.O=[O+][O-] → C#CC1=C[C@@H]2OOO[C@@H]2C=C1: 13.1 ± 0.4